Isomers by computed energy, kcal/mol (gas phase, electronic energies; best shapes found; machine-learned potential, ±0.6 kcal/mol)

C=C(F)C(Cl)N(C)C < CN(C)[C@]1(F)C[C@H]1Cl < CN(C)[C@H]1C[C@]1(F)Cl
0.0, 7.7, 13.6

---

O=C(F)C[C@@H]1CO[C@@H](F)O1 < F[C@H]1C[C@@H]2CO[C@@](F)(O2)O1 < O=CCC1COC(F)(F)O1 < O[C@]1(F)OC=CC[C@H](F)O1 < O[C@]1(F)OCC=C[C@H](F)O1 < O[C@@]1(F)OC[C@@H](/C=C\F)O1 < O[C@@]1(F)OC[C@@H](/C=C/F)O1 < FC[C@@H]1O[C@@]2(F)OC[C@@H]1O2
0.0, 9.7, 10.2, 15.9, 16.3, 20.9, 21.8, 25.1

---

O=C1CC=CNN1 < OC1=NNC=CC1 < C/C=C\NN=C=O < O[C@]12C[C@H]1CN=N2 < OC1=[NH+][N-]C=CC1
0.0, 1.0, 20.6, 26.4, 29.1

---

O=C1OCNC=C1S < O=C=C(S)CNC=O < O=C1OCNCC1=S < C=C(S)C(=O)OC=N < C=NCC(=S)C(=O)O < O=C1OCN2CC12S < O=C1SC12CNCO2
0.0, 9.5, 10.0, 10.5, 15.4, 17.6, 24.1